Calculated barriers (electronic energies, gas phase; closed-shell steps only)

Reactions of NC(=O)CCC1CC1
→ N=C(O)CCC1CC1: Ea = 45.5 ± 0.6 kcal/mol
→ N/C(O)=C/CC1CC1: Ea = 70.3 ± 0.6 kcal/mol
→ C/C=C/CCC(N)=O: Ea = 71.9 ± 2.1 kcal/mol
→ CC/C=C\CC(N)=O: Ea = 83.1 ± 2.1 kcal/mol
→ CCC1CC1.N=C=O: Ea = 85.7 ± 0.6 kcal/mol
→ O=C1CCCCCN1: Ea = 88.7 ± 0.6 kcal/mol

---

Reactions of [SiH3]CCc1ccc(Cl)cc1
→ ClC1=CC2[SiH2]CCC2=CC1: Ea = 62.8 ± 0.7 kcal/mol
→ ClC1=CCC2=CC1[SiH2]CC2: Ea = 70.6 ± 0.7 kcal/mol